Lowest calculated barriers found (gas phase, no zero-point energy; relative to separate molecules; products apart, ions in contact; closed-shell steps only)

N#C/C=C\C(F)F.P

| product | reaction energy (kJ/mol) | barrier (kJ/mol) |
|---|---|---|
| N#CCC(P)C(F)F | -107 ± 2 | 186 ± 2 |
| N=C(P)/C=C\C(F)F | -21 ± 2 | 222 ± 2 |
| N=C=CC(P)C(F)F | -3 ± 2 | 260 ± 2 |


CC=C=CCCF

| product | reaction energy (kJ/mol) | barrier (kJ/mol) |
|---|---|---|
| C#CCC.C=CF | 108 ± 2 | 257 ± 2 |
| C=CC=C=CC.F | 39 ± 2 | 257 ± 2 |


CN(C)C.N#C/C=C/B(O)O

| product | reaction energy (kJ/mol) | barrier (kJ/mol) |
|---|---|---|
| C=CC#N.C[NH+](C)C.O=B[O-] | 4 ± 3 | 218 ± 3 |
| CN(C)CC(C=C=N)B(O)O | 11 ± 3 | 329 ± 9 |


C#CC(=O)OC.S=c1nc(Cl)oo1

| product | reaction energy (kJ/mol) | barrier (kJ/mol) |
|---|---|---|
| COC(=O)C1=CSC2=NC1(Cl)OO2 | 4 ± 4 | 165 ± 4 |
| C#CC1(Cl)N=C(SC(=O)OC)OO1 | -25 ± 4 | 282 ± 4 |